Easiest reactions found, calculated (gas phase, no zero-point energy; products apart; machine-learned potential)

# CNO/C=C/CC(O)=C(C)C
* C=N.CC(C)=C(O)CCC=O, activation energy 125 ± 3 kJ/mol   ΔE = -120 ± 3 kJ/mol

# CC1=CN[Si@@H]2CC[C@@]1(F)O2
* CC1=C(F)CC[SiH]([O-])[NH+]=C1, activation energy 154 ± 3 kJ/mol   ΔE = 129 ± 3 kJ/mol
* CC1=C[N-][Si@@H]2CC[C@@]1(F)[OH+]2, activation energy 287 ± 3 kJ/mol   ΔE = 231 ± 3 kJ/mol
* C[C@@H]1C=N[Si@@H]2CC[C@@]1(F)O2, activation energy 323 ± 3 kJ/mol   ΔE = 13 ± 3 kJ/mol
* CC1=CN[Si-]2CCC1(F)[OH+]2, activation energy 341 ± 3 kJ/mol   ΔE = 190 ± 3 kJ/mol
* CCC1(F)O[SiH]=NC=C1C, activation energy 341 ± 3 kJ/mol   ΔE = 156 ± 3 kJ/mol

# C/C(O)=C1/COCC1=N
* C=C(C(=N)CO)C(C)=O, activation energy 225 ± 3 kJ/mol   ΔE = -3 ± 3 kJ/mol
* CC(=O)C1COCC1=N, activation energy 244 ± 3 kJ/mol   ΔE = -29 ± 3 kJ/mol
* C=C(C(=N)C=O)C(C)O, activation energy 323 ± 9 kJ/mol   ΔE = 18 ± 3 kJ/mol
* OC1CNC2=C1COC2, activation energy 334 ± 3 kJ/mol   ΔE = 31 ± 3 kJ/mol
* C=C(O)C(=C)C(=N)CO, activation energy 338 ± 3 kJ/mol   ΔE = 36 ± 3 kJ/mol
* C=C=C1COCC1=N.O, activation energy 364 ± 3 kJ/mol   ΔE = 134 ± 3 kJ/mol
* C.N=C1COCC1=C=O, activation energy 365 ± 3 kJ/mol   ΔE = 75 ± 3 kJ/mol

# CC1=CONS[SiH2]1
* C/C(=C/[O-])[SiH2][S+]=N, activation energy 95 ± 9 kJ/mol   ΔE = 35 ± 2 kJ/mol